Computed reactions, easiest found (electronic energies, gas phase; products apart; ±0.8 kcal/mol)

Reactions of C=C(N)S[C@@]1(F)C(=O)O[C@@H]1N

| product | reaction energy (kcal/mol) | barrier (kcal/mol) |
|---|---|---|
| C=C(N)S/C(F)=C/N.O=C=O | -15.0 | 18.0 |
| C=C(N)SC(F)=C=O.NC=O | 26.9 | 44.2 |
| C=C=N.N[C@H]1OC(=O)[C@]1(F)S | 29.1 | 52.3 |
| CC(N)=S.NC(=O)C(F)=C=O | 3.6 | 54.9 |
| NC(=S)COC1=C(F)C(N)O1 | 28.6 | 57.0 |
| CC(=N)S[C@@]1(F)C(=O)O[C@@H]1N | -6.3 | 65.9 |
| C=C([NH-])[SH+]C1(F)C(=O)OC1N | 61.3 | 71.1 |